Computed reactant, transition state and product (gas phase, electronic energies; machine-learned potential, ±3 kJ/mol)

C=CC(C)(CN)CC(C)=N → C/C=C(\C)CC(C)=N.C=N

Start (Å)
C -2.8 0.7 -0.0
C -1.6 0.9 -0.5
C -0.3 0.4 0.0
C -0.6 -0.6 1.2
C 0.5 1.5 0.5
N -0.0 2.3 1.6
C 0.4 -0.3 -1.2
C 1.7 -1.0 -0.8
C 1.6 -2.5 -0.6
N 2.8 -0.5 -0.8
H -3.0 0.1 0.8
H -3.7 1.2 -0.5
H -1.5 1.6 -1.4
H -1.1 -0.2 2.0
H -1.1 -1.5 0.8
H 0.4 -1.0 1.6
H 0.7 2.2 -0.3
H 1.5 1.2 0.8
H -0.0 1.8 2.5
H -1.0 2.6 1.4
H 0.6 0.5 -1.9
H -0.3 -1.0 -1.6
H 0.8 -2.8 0.1
H 2.5 -2.9 -0.3
H 1.3 -3.0 -1.6
H 2.7 0.5 -1.0

Saddle point (Å), 209 kJ/mol above the start
C -2.5 1.4 0.5
C -1.6 0.8 -0.5
C -0.5 0.0 -0.2
C -0.6 -0.9 1.0
C 0.5 1.7 0.7
N -0.3 2.3 1.5
C 0.3 -0.5 -1.3
C 1.7 -1.0 -0.9
C 1.8 -2.5 -0.8
N 2.7 -0.3 -0.7
H -2.8 0.8 1.3
H -3.2 2.1 0.1
H -1.6 1.3 -1.5
H -1.1 -0.4 1.9
H -1.2 -1.8 0.8
H 0.4 -1.2 1.4
H 0.8 2.2 -0.2
H 1.2 1.0 1.1
H -0.3 1.9 2.5
H -1.5 2.1 1.1
H 0.5 0.4 -2.0
H -0.2 -1.2 -1.9
H 1.0 -2.9 -0.1
H 2.7 -2.8 -0.4
H 1.7 -3.0 -1.8
H 2.5 0.7 -0.9

Product (Å), 60 kJ/mol from the start
C -1.8 2.2 -0.2
C -1.2 1.1 -0.9
C -0.9 -0.1 -0.5
C -1.4 -0.7 0.8
C 1.3 1.8 2.1
N 0.3 1.4 2.9
C -0.2 -1.1 -1.4
C 1.3 -1.3 -1.0
C 1.9 -2.6 -1.2
N 2.0 -0.3 -0.4
H -2.2 1.9 0.8
H -2.7 2.5 -0.7
H -0.8 1.4 -1.9
H -1.6 0.1 1.5
H -2.2 -1.4 0.7
H -0.5 -1.3 1.3
H 1.2 2.8 1.6
H 2.2 1.2 1.9
H 0.5 0.5 3.3
H -1.2 3.1 -0.1
H -0.2 -0.8 -2.4
H -0.7 -2.1 -1.3
H 1.4 -3.3 -0.6
H 3.0 -2.5 -1.0
H 1.8 -2.9 -2.3
H 1.4 0.5 -0.3

Changing bonds at start, saddle and product (Å; atoms numbered as listed): C3–C5 1.55, 2.18, 3.94; N6–H20 1.01, 1.32, 3.68; C1–H20 3.04, 1.36, 1.09